Isomers by computed energy, kcal/mol (electronic energies, gas phase; best shapes found; ±0.8 kcal/mol)

CS(=O)(=O)C1CC(=O)NC1=O < CS(=O)(=O)C1=C(O)NC(=O)C1 < CS(=O)(=O)C1CC(O)=NC1=O < CS(=O)(=O)C1CC(=O)N=C1O < CS(=O)(=O)C1C=C(O)NC1=O < CS(=O)(=O)C(C=C=O)C(N)=O < CS(=O)(=O)C(=C=O)CC(N)=O < CS(=O)(O)=C1CC(=O)NC1=O < C=S(=O)(O)C1CC(=O)NC1=O
0.0, 13.8, 14.9, 18.4, 22.8, 28.4, 29.1, 36.0, 47.4

---

C=C/N=C/OCO < OCO[C@H]1[C@H]2CN12 < OCOC1[C-]2C[NH+]21
0.0, 35.1, 76.3

---

CC(C)(C)C1CC(=O)NC1=O < CC(C)(C)C1CC(O)=NC1=O < CC(C)(C)C1CC(=O)N=C1O < CC(C)(C)C1CC(=O)OC1=N < CC(C)(C)CCC(=O)N=C=O < CC(C(=O)N=C=O)C(C)(C)C < CC(C)(C)C1C=C(O)NC1=O < CC(C)(C)C1=C(O)NC(=O)C1 < CC(C)(C)C(=C=O)CC(N)=O
0.0, 16.2, 17.0, 17.8, 19.2, 20.0, 24.1, 24.8, 32.9

---

CN=C1N(C)NN1C < C/N=C(\[N-]C)[N+](C)=N < CNC12N(C)N1N2C
0.0, 2.6, 31.3